Loss of hydrogen chloride, calculated (gas phase, electronic energies; closed-shell steps only; ±0.6 kcal/mol)

(barrier; kcal/mol)
CNNCCCl | C=CNNC.Cl | 61.4
C/N=C(\Br)C(Cl)CBr | C/N=C(Br)/C=C/Br.Cl | 64.0
C[C@H](Cl)[C@H]1CN1O | C=CC1CN1O.Cl | 55.0
C=C[C@H](Cl)[C@H](N)SN | C=C=CC(N)SN.Cl | 67.9
C=C=C(CC)/C(Cl)=C(/C)OC | C#CC(=C=C(C)OC)CC.Cl | 63.8
C#C[C@H](C)[C@@H](Cl)C(N)=O | C#C/C(C)=C\C(N)=O.Cl | 56.4
C[C@H](CF)[C@@H](S)Cl | CC(C=S)CF.Cl | 42.5
OC1(Cl)C=C(S)O1 | Cl.O=C1C=C(S)O1 | 32.6
C=CC(Cl)(NS)ONC | C=C=C(NS)ONC.Cl | 35.3
C=C(Cl)C(C)P/C=N\C | C#CC(C)P/C=N\C.Cl | 71.6
C[C@H]1C[SiH2][C@@]1(Cl)Br | CC1=C(Br)[SiH2]C1.Cl | 54.0
CC[C@](F)(SNC)[C@@H](N)Cl | CCC(F)(C=N)SNC.Cl | 21.7